Lowest calculated barriers found (gas phase, electronic energies; reactants and products apart; from a machine-learned potential)

C/C=C(CO)\N=C\S
- C[C@H]1C(CO)=N[C@H]1S: barrier 158 ± 2 kJ/mol, energy change +22 ± 2 kJ/mol  (ring closure (ring of 4))
- C/C=C1/COC(S)N1: barrier 257 ± 2 kJ/mol, energy change -21 ± 2 kJ/mol
- C=O.CC=C=NCS: barrier 273 ± 3 kJ/mol, energy change +142 ± 2 kJ/mol  (loss of formaldehyde)

* * *

F[C@]12N[C@H]1CS2
- FC1=[NH+][CH-]CS1: barrier 168 ± 9 kJ/mol, energy change +48 ± 2 kJ/mol  (ring opening)
- C=CNC(F)=S: barrier 179 ± 2 kJ/mol, energy change -136 ± 2 kJ/mol
- N=C(F)C1CS1: barrier 181 ± 9 kJ/mol, energy change -122 ± 2 kJ/mol
- FC1=NC1CS: barrier 211 ± 2 kJ/mol, energy change +29 ± 2 kJ/mol
- N=C1SCC1F: barrier 265 ± 9 kJ/mol, energy change -105 ± 2 kJ/mol

* * *

O=C(S)C(O)F
- OC(=S)C(O)F: barrier 140 ± 2 kJ/mol, energy change +6 ± 2 kJ/mol  ([1,3] hydrogen shift)
- F.O=CC(O)=S: barrier 154 ± 2 kJ/mol, energy change +48 ± 2 kJ/mol  (loss of hydrogen fluoride)
- F.O=CC(=O)S: barrier 208 ± 2 kJ/mol, energy change +46 ± 2 kJ/mol  (loss of hydrogen fluoride)
- O/C(F)=C(\O)S: barrier 321 ± 2 kJ/mol, energy change +83 ± 2 kJ/mol  ([1,3] hydrogen shift)

* * *

CC/C(=C/N=C=O)CN
- CCC(/C=N\C=O)=C\N: barrier 152 ± 3 kJ/mol, energy change +32 ± 3 kJ/mol  ([1,5] hydrogen shift)
- C=C(/C=N\C(N)=O)CC: barrier 161 ± 3 kJ/mol, energy change -16 ± 3 kJ/mol  ([1,5] shift of a group)
- CCC1C=NC(=O)NC1: barrier 185 ± 3 kJ/mol, energy change -49 ± 3 kJ/mol
- NCC1(/C=N\C=O)CC1: barrier 352 ± 3 kJ/mol, energy change +107 ± 3 kJ/mol
- CC[C@H]1C=NC(=O)[C@@H]1N: barrier 357 ± 3 kJ/mol, energy change -20 ± 3 kJ/mol

* * *

COC1(N)OS1.OP1CCC1
- COC(N)=S.OP1CCCO1: barrier 188 ± 3 kJ/mol, energy change -286 ± 3 kJ/mol

* * *

C=C[C@H]1C(S)=CN[C@@H]1CC
- CC[C@H]1[NH+]=C[C@@]2([S-])[C@@H]1[C@@H]2C: barrier 124 ± 3 kJ/mol, energy change +89 ± 3 kJ/mol
- C=C/C(CCC)=C(\S)C=N: barrier 334 ± 3 kJ/mol, energy change +13 ± 3 kJ/mol
- C=C/C(=C/CC)C(S)C=N: barrier 338 ± 3 kJ/mol, energy change +48 ± 3 kJ/mol